Computed barriers and reaction energies (electronic energies, gas phase; reactants and products apart; closed-shell steps only)

COC(C)(C)C[CH2:3][NH:2][CH3:1] → COC(C)(C)C[CH3:3].[CH2:1]=[NH:2] (fragmentation): broken C1–H4, N2–C3; formed C3–H4; barrier 87.7 ± 2.1 kcal/mol   reaction energy 13.8 ± 0.6 kcal/mol

CNC[CH2:1][C:2](C)(OC)[CH3:3] → CNC/[CH:1]=[C:2](/C)OC.[CH4:3] (loss of methane): broken C1–H4, C2–C3; formed C3–H4; barrier 92.8 ± 2.1 kcal/mol   reaction energy 18.9 ± 0.6 kcal/mol

CN[CH2:1][CH2:2][C:3](C)(C)[O:4]C → CN[CH2:1][C:3](C)(C)[CH2:2][O:4]C (rearrangement): broken C1–C2, C3–O4; formed C1–C3, C2–O4; barrier 99.9 ± 0.7 kcal/mol   reaction energy 0.1 ± 0.6 kcal/mol

COC(C)(C[CH2:2][NH:1]C)[CH3:3] → COC(C)(C[CH3:2])[CH2:3][NH:1]C (rearrangement): broken N1–C2, C3–H4; formed N1–C3, C2–H4; barrier 113.0 ± 2.1 kcal/mol   reaction energy -1.2 ± 0.6 kcal/mol

C[Si:4](C)(C)/[CH:1]=[N:2]/[OH:3] → C[Si:4](C)(C)[OH:3].[CH:1]#[N:2] (loss of hydrogen cyanide): broken C1–Si4, N2–O3; formed O3–Si4; barrier 37.3 ± 0.5 kcal/mol   reaction energy -51.4 ± 0.5 kcal/mol

C[Si](C)(C)/[CH:1]=[N:2]/[OH:3] → C[Si](C)(C)[C:1]#[N:2].[OH2:3] (loss of water): broken C1–H4, N2–O3; formed O3–H4; barrier 49.7 ± 0.5 kcal/mol   reaction energy -41.2 ± 0.5 kcal/mol

C[Si](C)(C)/C=[N:1]/[OH:2] → C[Si](C)(C)/C=[NH+:1]/[O-:2] ([1,2] hydrogen shift): broken O2–H3; formed N1–H3; barrier 56.1 ± 0.5 kcal/mol   reaction energy 9.1 ± 0.5 kcal/mol

CC#CC(C)([SH:1])[C:2](F)=[O:3] → CC#C[C@]1(C)[S:1][C@:2]1(F)[OH:3] (rearrangement): broken S1–H4; formed S1–C2, O3–H4; barrier 44.5 ± 0.6 kcal/mol   reaction energy 16.4 ± 0.6 kcal/mol

CC(C(=O)F)([C:2]#[C:1]C)[SH:3] → CC1(C(=O)F)/[C:2](=[CH:1]\C)[S:3]1 (rearrangement): broken S3–H4; formed C1–H4, C2–S3; barrier 57.9 ± 0.6 kcal/mol   reaction energy -11.6 ± 0.6 kcal/mol

CC(S)([C:2]#C[CH3:1])[C:3](F)=[O:4] → C[C@]1(S)[C:2](=C=[CH2:1])[C@@:3]1(F)[OH:4] (rearrangement): broken C1–H5; formed C2–C3, O4–H5; barrier 65.7 ± 0.6 kcal/mol   reaction energy 40.8 ± 0.6 kcal/mol

CC#CC([CH3:1])([SH:2])[C:3](F)=[O:4] → CC#C[C@@]1([CH3:1])[S:2][C@:3]1(F)[OH:4] (rearrangement): broken C1–H5, S2–H6; formed C1–H6, S2–C3, O4–H5; barrier 90.0 ± 0.7 kcal/mol   reaction energy 17.0 ± 0.6 kcal/mol

CO[C:1](ON)=[O:2].FC1C([CH3:3])=[C:4]1F → CO[C@@:1](ON)([OH:2])[C@:4]1(F)C(=[CH2:3])[C@H]1F (addition): broken C3–H5; formed C1–C4, O2–H5; barrier 59.1 ± 0.8 kcal/mol   reaction energy 2.9 ± 0.8 kcal/mol

CC1=[C:3](F)[CH:4]1F.CO[C:1](ON)=[O:2] → CO[C@H:1](ON)[O:2][C@:3]1(F)C(C)=[C:4]1F (addition): broken C4–H5; formed C1–H5, O2–C3; barrier 65.0 ± 0.8 kcal/mol   reaction energy 11.0 ± 0.9 kcal/mol